Calculated reactions, lowest barriers found (gas phase, no zero-point energy; reactants and products apart; closed-shell steps only)

Start: C=NCc1ccncc1.CCO

| product | reaction energy (kcal/mol) | barrier (kcal/mol) |
|---|---|---|
| CCOCNCc1ccncc1 | -16.9 ± 0.8 | 43.4 ± 0.8 |


Start: CCC(=O)[C@H](Cl)[C@H](C)OC

| product | reaction energy (kcal/mol) | barrier (kcal/mol) |
|---|---|---|
| CCC(=O)/C=C(\C)OC.Cl | 7.9 ± 0.7 | 61.1 ± 0.7 |
| CCC(=O)[C@@H](C)[C@@H](Cl)OC | -5.2 ± 0.7 | 63.3 ± 0.7 |
| CC/C(O)=C(\Cl)C(C)OC | 6.1 ± 0.7 | 67.1 ± 0.7 |
| [CH]O[C@@H](C)[C@@H](Cl)[C@@H](O)CC | 52.9 ± 0.7 | 70.4 ± 0.8 |


Start: CCN1SCCN(C)C1(C)O

| product | reaction energy (kcal/mol) | barrier (kcal/mol) |
|---|---|---|
| CCNSCCN(C)C(C)=O | -11.4 ± 0.8 | 39.9 ± 0.8 |
| C.CCN1SCCN(C)C1=O | -12.1 ± 0.8 | 66.2 ± 0.8 |
| C=NCCSN(CC)C(C)O | 13.6 ± 0.8 | 78.7 ± 2.1 |


Start: CC(=O)OC/N=C\C(=O)O

| product | reaction energy (kcal/mol) | barrier (kcal/mol) |
|---|---|---|
| C=NC(OC(C)=O)C(=O)O | 1.8 ± 0.7 | 37.7 ± 0.7 |
| C=NCOC(C)=O.O=C=O | -7.9 ± 0.7 | 77.3 ± 0.7 |